Isomers by computed energy, kcal/mol (gas phase, electronic energies; best shapes found; machine-learned potential)

| isomer | energy |
|---|---|
| OC1(F)CNC1=S | 0.0 |
| OC1(F)CN=C1S | 13.7 ± 0.5 |
| C=[NH+]/C([S-])=C(\O)F | 31.3 ± 0.5 |
| [O-]C1(F)C[NH+]=C1S | 34.4 ± 0.5 |

| isomer | energy |
|---|---|
| C[SiH2]C(C)(C)[SiH](C)O | 0.0 |
| C[SiH2][SiH](O)C(C)(C)C | 12.8 ± 0.6 |
| C[SiH-][SiH]([OH2+])C(C)(C)C | 78.7 ± 0.6 |

| isomer | energy |
|---|---|
| O=C=C=C1CN[SiH]1S | 0.0 |
| N=CC(=C=C=O)[SiH2]S | 13.4 ± 0.6 |
| O=C=C=C1CNS[SiH2]1 | 21.6 ± 0.6 |
| O=C=CC12CN1S[SiH2]2 | 30.6 ± 0.6 |
| O=C=C1[SiH2]C1/C=[NH+]\[S-] | 43.5 ± 0.6 |
| O=C=C1[SiH2]/C1=C\NS | 49.1 ± 0.6 |
| [O-]C#CC1CN=[S+][SiH2]1 | 59.8 ± 2.1 |
| [O-]C#CC1CN[S+]=[SiH]1 | 64.3 ± 2.1 |

| isomer | energy |
|---|---|
| C=CC(=O)[C@@](C)(N)[C@H](C)Cl | 0.0 |
| C=C[C@@]1(O)N[C@@]1(C)[C@H](C)Cl | 19.5 ± 0.7 |
| C=CC(=O)C(C)([NH3+])[C-](C)Cl | 57.8 ± 0.7 |